Isomers by computed energy, kJ/mol (gas phase, electronic energies; best shapes found)

| isomer | energy |
|---|---|
| S=CCCCc1ccncc1 | 0 |
| S[C@@H]1CC[C@@H]1c1ccncc1 | 15 ± 3 |
| S=CCC/C=C1/C=CN=CC1 | 122 ± 3 |
| S=CCC/C=C1\C=CN=CC1 | 124 ± 3 |
| c1cc(C2CC[CH-][SH+]2)ccn1 | 181 ± 3 |

---

| isomer | energy |
|---|---|
| NCCCC1CS1 | 0 |
| C=CC(S)CCN | 16 ± 2 |
| NCC/C=C\CS | 17 ± 2 |

---

| isomer | energy |
|---|---|
| C/N=C1/C=CC1=C=O | 0 |
| C#CC(=C=C=O)NC | 34 ± 2 |
| CNC#CC=C=C=O | 93 ± 2 |
| CNC1=C=CC1=C=O | 218 ± 2 |

---

| isomer | energy |
|---|---|
| FC1[C@H](F)CC[C@H]1F | 0 |
| FC(F)[C@@H]1CC[C@H]1F | 39 ± 2 |
| F/C=C/CCC(F)F | 39 ± 2 |
| C=CC(CF)C(F)F | 52 ± 2 |

---

| isomer | energy |
|---|---|
| CC(C)(N)C(C)(F)[SiH2]O | 0 |
| C[C@@](F)([SiH3])[C@](C)(N)CO | 183 ± 3 |
| C[C@@](F)([SiH3])[C@](C)([NH3+])[CH-]O | 471 ± 3 |

---

| isomer | energy |
|---|---|
| C/C(O)=[O+]/CF | 0 |
| C=[O+]C(C)(O)F | 77 ± 2 |
| C=C([OH2+])OCF | 185 ± 2 |

---

| isomer | energy |
|---|---|
| OB(O)[C@@H]1CC[C@@H]1c1cccs1 | 0 |
| OB1O[C@]2(CC=CS2)[C@H]2CC[C@@H]12 | 49 ± 4 |
| OB(O)[C@@H]1CCC=C2C=C[C@H]1S2 | 121 ± 4 |
| O[B-](O)=CCC/C=C1/C=CC=[S+]1 | 172 ± 9 |

---

| isomer | energy |
|---|---|
| CC(C)=NC=N | 0 |
| CC(C)=CN=N | 96 ± 2 |
| CC1(C)C2NN21 | 238 ± 2 |
| CC1(C)C=[NH+][N-]1 | 240 ± 2 |
| CC1(C)[C-]2N[NH+]21 | 423 ± 2 |

---

| isomer | energy |
|---|---|
| CN(CNC=O)C(=N)N | 0 |
| CN(CN)C(=N)NC=O | 27 ± 3 |
| CN(C/N=C/O)C(=N)N | 64 ± 3 |
| CN(C/N=C\O)C(=N)N | 69 ± 3 |
| CN(C/N=C\[O-])C(N)=[NH2+] | 84 ± 3 |
| C[NH+](CNC=O)C(=N)[NH-] | 121 ± 3 |

---

| isomer | energy |
|---|---|
| NNCC(=O)CS | 0 |
| NNC/C(O)=C/S | 27 ± 2 |
| NNCC(O)C=S | 48 ± 2 |